Loss of ethane: 12 computed examples (electronic energies, gas phase; products apart; closed-shell steps only; ±2 kJ/mol)

(reaction energy; kJ/mol)
CCS/C(Br)=N\O | CC.O=NC(=S)Br | 158
CCC(O)C(=N)CN | CC.N=C(C=O)CN | 61
CCC(O)C(=N)NC | CC.CNC(=N)C=O | 57
C#C/C(=C/S)CCC | C#CC(=C)C=S.CC | 95
CCC(O)C1=CCOCS1 | CC.O=CC1=CCOCS1 | 50
CCC(CC)(COC)NS | CC.CC/C(COC)=N\S | 46
CC[C@H](O)CO[C@@H](C=O)CCl | CC.O=CCOC(C=O)CCl | 79
C=C([C@H](C)Br)[C@](S)(CC)SC | C=C(C(=S)SC)C(C)Br.CC | 29
CCC(O)C(N)=O | CC.NC(=O)C=O | 76
CCCN/C=N/NC | C=N/C=N/NC.CC | 100
CCC(O)(F)C#N | CC.N#CC(=O)F | 63
CCC(O)CC(C)(C)P | CC.CC(C)(P)CC=O | 56